Isomers, calculated energies in kJ/mol (electronic energies, gas phase; best shapes found; ±3 kJ/mol)

isomer,energy
C#C/C(=C/C)CCN,0
C#CC1(CC)CCN1,42
CCC12[C-]=C[NH+]1CC2,251

isomer,energy
CS(=O)(=[O+]CO)C1C=CCC1,0
C=C/C=C(\C)S(C)(=O)=[O+]CO,56
CS(O)(=[O+]CO)=C1C=CCC1,178

isomer,energy
C/N=C(\C)C(=N)C#CF,0
C=C1C(=C=CF)NN1C,94
CC1=C(C#CF)NN1C,146
CC1=[N+](C)[N-]C1=C=CF,169
CC1=[N+](C)[N-]C1C#CF,231

isomer,energy
CCC(=O)/C=N/C(F)F,0
CCC(=O)/C=N\C(F)F,25
OC1(/C=N\C(F)F)CC1,90
CCC(O)=C=NC(F)F,110